Easiest reactions found, calculated (electronic energies, gas phase; products apart)

Reactions of N[C@H]1CCOC[C@]1(O)S
1. NC1CCOCC1=S.O; activation energy 143 ± 3 kJ/mol, reaction energy +72 ± 3 kJ/mol
2. NC1CCOCC1=O.S; activation energy 215 ± 3 kJ/mol, reaction energy +61 ± 3 kJ/mol
3. NC1=C(O)COCC1.S; activation energy 242 ± 3 kJ/mol, reaction energy +80 ± 3 kJ/mol
4. NCCCOCC(O)=S; activation energy 315 ± 3 kJ/mol, reaction energy +61 ± 3 kJ/mol
5. NC1CCOC=C1S.O; activation energy 338 ± 3 kJ/mol, reaction energy +53 ± 3 kJ/mol
6. COCCC(N)C(O)=S; activation energy 339 ± 3 kJ/mol, reaction energy +29 ± 3 kJ/mol
7. NCCCOCC(=O)S; activation energy 398 ± 3 kJ/mol, reaction energy +38 ± 3 kJ/mol


Reactions of CP1CC1=C=O
1. C=C1C(=O)P1C; activation energy 132 ± 9 kJ/mol, reaction energy +64 ± 2 kJ/mol
2. C=PCC=C=O; activation energy 241 ± 2 kJ/mol, reaction energy +17 ± 2 kJ/mol
3. C=PCC#CO; activation energy 246 ± 2 kJ/mol, reaction energy +139 ± 2 kJ/mol
4. C/P=C/C=C=O; activation energy 264 ± 2 kJ/mol, reaction energy -15 ± 2 kJ/mol
5. CP1CC#CO1; activation energy 321 ± 2 kJ/mol, reaction energy +272 ± 9 kJ/mol